Calculated reaction path (electronic energies, gas phase; from a machine-learned potential, ±3 kJ/mol)

C/C=C\[C@@H]1O[C@H]([SiH3])CP1 → C=C/C=C\OC([SiH3])CP

Start (Å)
C -2.26 -0.67 1.16
C -2.34 -1.31 -0.19
C -1.44 -1.29 -1.18
C -0.12 -0.60 -1.21
O 0.54 -0.58 0.05
C 1.69 0.25 -0.07
Si 2.41 0.47 1.66
C 1.28 1.58 -0.74
P -0.22 1.19 -1.78
H -3.16 -0.07 1.33
H -1.39 -0.04 1.26
H -2.23 -1.43 1.94
H -3.25 -1.88 -0.38
H -1.69 -1.80 -2.10
H 0.54 -1.12 -1.92
H 2.41 -0.25 -0.72
H 2.76 -0.82 2.27
H 3.63 1.31 1.54
H 1.41 1.18 2.49
H 2.09 1.96 -1.36
H 1.01 2.35 -0.01
H -1.18 1.53 -0.80

Saddle point (Å), 225 kJ/mol above the start
C -2.24 0.14 0.41
C -2.46 -1.09 -0.27
C -1.42 -1.75 -0.93
C -0.09 -1.42 -0.81
O 0.43 -0.88 0.32
C 1.51 0.04 0.11
Si 2.63 -0.11 1.63
C 0.95 1.45 -0.08
P -0.25 1.55 -1.49
H -3.13 0.69 0.69
H -1.60 0.79 -0.45
H -1.48 0.15 1.19
H -3.47 -1.33 -0.60
H -1.66 -2.44 -1.72
H 0.64 -1.75 -1.54
H 2.06 -0.26 -0.80
H 3.18 -1.47 1.73
H 3.73 0.87 1.49
H 1.83 0.21 2.82
H 1.79 2.12 -0.29
H 0.48 1.78 0.85
H -0.92 2.70 -1.00

Product (Å), +80 kJ/mol from the start
C -2.54 -0.82 1.20
C -2.55 -1.54 0.07
C -1.45 -1.78 -0.84
C -0.20 -1.28 -0.78
O 0.23 -0.49 0.23
C 1.45 0.24 -0.01
Si 2.48 0.04 1.56
C 1.13 1.70 -0.32
P 0.04 1.87 -1.83
H -3.45 -0.71 1.77
H -1.18 1.54 -1.21
H -1.65 -0.34 1.57
H -3.49 -2.00 -0.23
H -1.63 -2.42 -1.69
H 0.53 -1.51 -1.55
H 1.97 -0.21 -0.86
H 2.78 -1.38 1.79
H 3.75 0.80 1.40
H 1.72 0.60 2.70
H 2.06 2.22 -0.54
H 0.67 2.18 0.55
H -0.16 3.26 -1.72

Bond lengths, start to saddle to product (Å; atoms in order): C1–H11 1.08, 1.25, 3.64; C4–P9 1.88, 3.06, 3.33; P9–H11 3.47, 1.87, 1.41


CCCOC#CN(O)C(C)C → C=CC.CC(C)N(O)C=C=O (loss of propene)

Start (Å)
C -1.40 0.45 3.10
C -0.05 -0.24 3.09
C -0.14 -1.72 2.77
O -0.76 -1.96 1.47
C -0.13 -1.41 0.47
C 0.46 -0.85 -0.42
N 1.14 -0.27 -1.45
O 1.99 -1.23 -2.08
C 0.28 0.38 -2.46
C -0.63 1.38 -1.77
C 1.16 1.06 -3.49
H -1.88 0.38 2.13
H -2.07 -0.00 3.84
H -1.30 1.50 3.35
H 0.43 -0.16 4.07
H 0.62 0.24 2.38
H 0.85 -2.19 2.76
H -0.79 -2.24 3.46
H 1.43 -2.00 -2.23
H -0.33 -0.40 -2.95
H -1.30 0.90 -1.06
H -1.23 1.89 -2.52
H -0.03 2.12 -1.24
H 1.76 1.83 -3.01
H 1.83 0.35 -3.97
H 0.54 1.52 -4.25

Saddle point (Å), 132 kJ/mol above the start
C -1.05 0.45 2.68
C -0.01 -0.64 2.53
C -0.39 -1.98 2.75
O -0.70 -2.80 0.90
C -0.27 -2.00 0.08
C 0.22 -0.86 -0.21
N 0.97 -0.08 -1.02
O 2.13 -0.77 -1.51
C 0.27 0.60 -2.12
C -0.85 1.44 -1.53
C 1.25 1.48 -2.88
H -1.99 0.12 2.23
H -1.24 0.68 3.72
H -0.74 1.36 2.17
H 0.99 -0.39 2.88
H 0.23 -0.65 1.29
H 0.35 -2.73 3.00
H -1.42 -2.22 2.97
H 1.79 -1.62 -1.83
H -0.15 -0.15 -2.79
H -1.57 0.82 -0.99
H -1.37 1.96 -2.32
H -0.44 2.18 -0.84
H 1.70 2.20 -2.21
H 2.04 0.89 -3.34
H 0.72 2.02 -3.66

Product (Å), -69 kJ/mol from the start
C -1.31 0.19 2.89
C -0.31 -0.83 3.31
C -0.46 -2.15 3.15
O -1.28 -1.79 -0.14
C -0.25 -1.25 -0.06
C 0.85 -0.51 0.04
N 1.34 0.25 -1.05
O 2.44 -0.47 -1.64
C 0.35 0.55 -2.10
C -0.75 1.42 -1.50
C 1.03 1.29 -3.24
H -2.17 -0.28 2.43
H -1.65 0.78 3.74
H -0.86 0.89 2.17
H 0.60 -0.47 3.79
H 1.43 -0.57 0.94
H 0.30 -2.85 3.48
H -1.35 -2.56 2.69
H 2.11 -1.36 -1.80
H -0.08 -0.39 -2.48
H -1.33 0.92 -0.73
H -1.44 1.72 -2.30
H -0.31 2.32 -1.07
H 1.46 2.22 -2.87
H 1.82 0.69 -3.68
H 0.29 1.53 -4.01

Bond lengths, start to saddle to product (Å; atoms in order): C2–H16 1.09, 1.26, 2.95; C3–O4 1.45, 2.05, 3.41; C6–H16 3.01, 1.51, 1.08


C=C(C#CCN)OCO → C=O.CC(=O)C#CCN (loss of formaldehyde)

Start (Å)
C -1.08 1.77 0.35
C -0.82 0.51 -0.05
C 0.43 -0.12 0.22
C 1.50 -0.64 0.46
C 2.77 -1.30 0.73
N 3.83 -0.74 -0.12
O -1.66 -0.31 -0.73
C -2.96 0.19 -0.98
O -3.77 0.19 0.15
H -0.31 2.31 0.87
H -2.01 2.28 0.14
H 2.63 -2.38 0.60
H 3.04 -1.13 1.77
H 3.60 -0.86 -1.09
H 4.69 -1.24 0.05
H -2.87 1.18 -1.43
H -3.40 -0.51 -1.68
H -3.42 0.82 0.78

Saddle point (Å), 142 kJ/mol above the start
C -1.25 1.72 0.44
C -0.77 0.64 -0.32
C 0.41 -0.08 0.08
C 1.43 -0.64 0.41
C 2.65 -1.35 0.78
N 3.77 -0.86 -0.03
O -1.45 0.15 -1.29
C -3.18 0.20 -0.94
O -3.36 0.34 0.31
H -0.65 2.05 1.27
H -1.76 2.50 -0.13
H 2.46 -2.42 0.69
H 2.87 -1.14 1.83
H 3.59 -1.04 -1.01
H 4.61 -1.38 0.21
H -3.41 1.03 -1.61
H -3.35 -0.79 -1.36
H -2.39 1.08 0.70

Product (Å), 0 kJ/mol from the start
C -1.14 1.81 0.51
C -0.57 0.82 -0.47
C 0.56 0.04 0.00
C 1.49 -0.59 0.44
C 2.62 -1.39 0.91
N 3.79 -1.16 0.07
O -1.02 0.66 -1.59
C -3.75 0.10 -1.14
O -3.91 0.22 0.05
H -0.34 2.43 0.91
H -1.90 2.41 0.03
H 2.30 -2.44 0.95
H 2.86 -1.09 1.93
H 3.58 -1.40 -0.89
H 4.55 -1.75 0.38
H -3.94 0.92 -1.84
H -3.40 -0.84 -1.59
H -1.58 1.26 1.34

Bond lengths, start to saddle to product (Å; atoms in order): O7–C8 1.41, 1.76, 2.82; O9–H18 0.96, 1.28, 2.86; C1–H18 2.56, 1.33, 1.09